Isomers, calculated energies in kcal/mol (electronic energies, gas phase; best shapes found; machine-learned potential, ±0.5 kcal/mol)

N[C@@H]1OCO[C@@H]1Cl  0.0
NC1(Cl)COCO1  0.9
N=C(Cl)COCO  8.9

CCC(C)(Cl)[SiH2]O  0.0
CC(CCO)[SiH2]Cl  8.7
CC([SiH3])(Cl)CCO  43.9

C=C1SCC(CNO)C1(C)C  0.0
C=C(/C=N/O)C(C)(C)C(C)S  6.1
CC(=S)C(C)(C)C1CNOC1  11.6
C=C1C[NH+](O)C(C)([S-])C1(C)C  15.0
C=C(CNO)C(C)(C)C(C)=S  18.3

CCC(C)[N+](=O)[O-]  0.0
CCC(C)ON=O  2.7
CC1CCON1O  10.1
CC/C(C)=[N+](/[O-])O  12.8